Calculated reaction energies (electronic energies, gas phase; reactants and products apart; from a machine-learned potential, ±0.6 kcal/mol)

# NCC#CCC[SiH3]

| product | reaction energy (kcal/mol) | kind |
|---|---|---|
| NC/C=C1/CC[SiH2]1 | -17 |  |
| C=C=CCN.C=[SiH2] | 43 |  |
| [NH3+]CC#C[CH-]C[SiH3] | 56 | [1,5] hydrogen shift |
| C#CCC[SiH3].C=N | 24 |  |
| [SiH3]CC/C=C1\CN1 | 9 |  |

# C#C/N=C/CC(C)(O)CC=C

| product | reaction energy (kcal/mol) | kind |
|---|---|---|
| C#CN1C=CC(C)(O)CCC1 | -8 |  |
| C#C/N=C/CC1(C)CCCO1 | -9 |  |
| C.C#C/N=C/CC(=O)CC=C | 11 | loss of methane |
| C#C/N=C/OC(C)(C)CC=C | -1 |  |

# C[B-]1(SC(=[NH2+])C(N)=O)CCC1=O

| product | reaction energy (kcal/mol) | kind |
|---|---|---|
| C[B-]1(SC(=[NH2+])C(=N)O)CCC1=O | 10 | [1,3] hydrogen shift |

# CC1OCC2=C1OO2.OP1#CC=N1

| product | reaction energy (kcal/mol) | kind |
|---|---|---|
| CC1OCC2OOC12[N+]12C=C1P2[O-] | -55 |  |

# C=C1[C@H]2S[C@@]12Br.O=C1SN2NC12

| product | reaction energy (kcal/mol) | kind |
|---|---|---|
| C=C1C=C1Br.O=C1SSN2NC12 | -13 |  |

# CC[C@H]([SiH2]S)[C@H](C)F

| product | reaction energy (kcal/mol) | kind |
|---|---|---|
| C/C=C/CC.F[SiH2]S | -20 |  |
| CCCC(C)F.[SiH2]=S | 25 |  |
| C/C=C(\CC)[SiH2]S.F | 12 | loss of hydrogen fluoride |

# CN1C=COCC1F

| product | reaction energy (kcal/mol) | kind |
|---|---|---|
| CN1C=COC=C1.F | 17 | loss of hydrogen fluoride |
| C[N+](/C=C\[O-])=C/CF | 20 |  |
| C/N=C/C=O.C=CF | 24 | retro-[4+2] cycloaddition |
| C[NH+]1C=CO[CH-]C1F | 63 | hydrogen shift |

# C=C/C(C)=C(\P)CC

| product | reaction energy (kcal/mol) | kind |
|---|---|---|
| C/C=C(/C)C(=P)CC | -2 | [1,5] hydrogen shift |
| C=C[C@]1(C)P[C@H]1CC | -1 |  |
| C/C=C(\C)C1(P)CC1 | 7 |  |